Substituent effects on [R]CCBr with formonitrile oxide, calculated (electronic energies, gas phase; relative to separate molecules; closed-shell steps only; lowest routes found)

R = trifluoromethoxy: C#[N+][O-].FC(F)(F)OCCBr → FC(F)(F)OCCO/N=C\Br

R,barrier / eV,reaction energy / eV
hydroxymethyl,1.99 ± 0.03,-1.04 ± 0.02
H,2.14 ± 0.02,-1.02 ± 0.02
trifluoromethoxy,2.15 ± 0.04,-1.01 ± 0.03
isopropenyl,2.21 ± 0.03,-1.00 ± 0.03
methoxy,2.39 ± 0.03,-0.99 ± 0.02